Calculated reactions, lowest barriers found (gas phase, no zero-point energy; products apart)

reaction, reaction energy, barrier (kJ/mol)
C=C=C(ON)/C(C)=C\CO>>C=C/C(ON)=C(C)\C=C/O  -88 ± 3  115 ± 3
C=C=C(ON)/C(C)=C\CO>>CC1=C(/C(C)=C\CO)ON1  -52 ± 3  317 ± 3
COC(O)C=C=C(C)C(C)C>>C#CC(C)C(C)C.COC=O  +14 ± 2  190 ± 2
COC(O)C=C=C(C)C(C)C>>CO[C@@H]1O[C@@H]1/C=C(\C)C(C)C  +12 ± 2  222 ± 2
COC(O)C=C=C(C)C(C)C>>C=C=C(C)C(C)C.COC=O  +6 ± 2  330 ± 2
C/C(CCS)=C(/C)[PH]#[N+][O-]>>C=C(CCS)C1(C)PN1O  +5 ± 9  138 ± 9
C/C(CCS)=C(/C)[PH]#[N+][O-]>>C/C(CCS)=C(C)\P=[NH+]/[O-]  -51 ± 9  157 ± 9
C/C(CCS)=C(/C)[PH]#[N+][O-]>>C=C(CCS)C(C)=[PH]=[NH+][O-]  +93 ± 9  181 ± 9
C/C(CCS)=C(/C)[PH]#[N+][O-]>>C[C@@H]([PH]#[N+][O-])[C@@]1(C)CCS1  +4 ± 9  240 ± 9